Partners for N#Cc1ccc(N)cc1: lowest computed barriers found (electronic energies, gas phase; relative to the pair in contact; products in contact; closed-shell steps only; ±0.8 kcal/mol)

| partner | products | barrier (kcal/mol) | reaction energy (kcal/mol) |
|---|---|---|---|
| bromide | Nc1ccc(Br)cc1.[C-]#N | 90.8 | 46.9 |
| methanethiolate | CS.N#Cc1ccc([NH-])cc1 | 10.4 | 10.0 |
| methaniminium | NCN=C=C1C=CC(=[NH2+])C=C1 | 1.3 | -1.7 |
| ammonium | N.N#Cc1ccc([NH3+])cc1 | 1.3 | -0.1 |
| tert-butyl cation | CC(C)(C)C1(C#N)C=CC(=[NH2+])C=C1 | 0.6 | -12.9 |